Calculated reaction energies (gas phase, electronic energies; reactants and products apart; closed-shell steps only)

BrC/C(=N/[OH:1])[CH2:2][Cl:3] → BrCC(N=[O:1])=[CH2:2].[ClH:3] (loss of hydrogen chloride): broken O1–H4, C2–Cl3; formed Cl3–H4; ΔE +31.7 ± 0.5 kcal/mol

O/[N:2]=C(\CCl)[CH2:1]Br → O[NH:2]/C(CCl)=[CH:1]/Br ([1,3] hydrogen shift): broken C1–H3; formed N2–H3; ΔE +14.1 ± 0.5 kcal/mol

ClC/C(=N\[OH:2])[CH2:1][Br:3] → ClCC(N=[O:2])=[CH2:1].[BrH:3] (loss of hydrogen bromide): broken C1–Br3, O2–H4; formed Br3–H4; ΔE +33.8 ± 0.5 kcal/mol

ClC/[C:1](CBr)=N\[OH:2] → ClC[CH:1](CBr)N=[O:2] ([1,3] hydrogen shift): broken O2–H3; formed C1–H3; ΔE +17.2 ± 0.5 kcal/mol

FC(F)(F)C/[CH:1]=[N:2]/[OH:3] → FC(F)(F)C[C:1]#[N:2].[OH2:3] (loss of water): broken C1–H4, N2–O3; formed O3–H4; ΔE -28.0 ± 0.6 kcal/mol

FC(F)(F)C/[CH:1]=N/[OH:2] → FC(F)(F)C[CH2:1]N=[O:2] ([1,3] hydrogen shift): broken O2–H3; formed C1–H3; ΔE +14.9 ± 0.6 kcal/mol

CC1([N:3]=[S:4])CO1.CC1C([SH:2])=[CH:1]1 → C[C@@H]1C(=[S:2])[C@H:1]1[S:4][NH:3][C@@]1(C)CO1 (addition): broken S2–H5; formed C1–S4, H5–N3; ΔE -56.0 ± 2.1 kcal/mol

O/N=C(\c1ccc(Cl)cc1)[CH2:1][CH2:2][NH2:3] → O/N=C(\c1ccc(Cl)cc1)[CH3:1].[CH2:2]=[NH:3] (fragmentation): broken C1–C2, N3–H4; formed C1–H4; ΔE +21.6 ± 0.9 kcal/mol

C[C@@]1([C@H:2](C#C[CH3:1])[OH:3])CN1 → CC1([CH:2]=C=C=[CH2:1])CN1.[OH2:3] (loss of water): broken C1–H4, C2–O3; formed O3–H4; ΔE +22.3 ± 0.6 kcal/mol

CC#[C:1][C@@H:2]([C@]1(C)CN1)[OH:3] → CC#[CH:1].CC1([CH:2]=[O:3])CN1 (fragmentation): broken C1–C2, O3–H4; formed C1–H4; ΔE +15.1 ± 0.6 kcal/mol

C[C:1]#C[C@H:2](O)[C@@:3]1(C)N[CH2:4]1 → C[C:3]1=[CH:4]N1.C[CH:1]=C=[CH:2]O (fragmentation): broken C2–C3, C4–H5; formed C1–H5; ΔE +66.4 ± 0.6 kcal/mol

C[C@@]1([C@@H](O)[C:2]#[C:1]C)C[NH:3]1 → C[C@@]12C[N:3]1/[C:2](=[CH:1]/C)[C@@H]2O (rearrangement): broken N3–H4; formed C1–H4, C2–N3; ΔE -4.2 ± 0.6 kcal/mol

CS(C/C(=N\[OH:1])C(N)=O)=[O:2] → C[S+](C/C(N=[O:1])=C(/N)[O-])[OH:2] ([1,6] hydrogen shift): broken O1–H3; formed O2–H3; ΔE +23.3 ± 0.7 kcal/mol

NC(=O)/C([CH2:1][S:3](=O)[CH3:4])=[N:2]/O → NC(=O)C(=[CH2:1])[NH:2]O.O=[S:3]=[CH2:4] (fragmentation): broken C1–S3, C4–H5; formed N2–H5; ΔE +32.4 ± 0.7 kcal/mol

CS(=O)C/C(=N\O)C([NH2:1])=[O:2] → CS(=O)C/C(=N\O)C(=[NH:1])[OH:2] ([1,3] hydrogen shift): broken N1–H3; formed O2–H3; ΔE +17.8 ± 0.7 kcal/mol

NC(=O)/C(CS([CH3:1])=[O:2])=N/O → NC(=O)/C(C[S+]([CH2-:1])[OH:2])=N/O ([1,3] hydrogen shift): broken C1–H3; formed O2–H3; ΔE +31.6 ± 0.7 kcal/mol

N[C:1](/C(CS([CH3:3])=[O:4])=N/O)=[O:2] → N[C:1]1([OH:2])/C(=N/O)C[S+]([CH2-:3])[O:4]1 (rearrangement): broken C3–H5; formed C1–O4, O2–H5; ΔE +40.5 ± 0.7 kcal/mol